Easiest reactions found, calculated (gas phase, electronic energies; reactants and products apart; closed-shell steps only; from a machine-learned potential)

Reactions of CCONCOCN
- C=N.CCONCO: ΔE 17.6 ± 0.6 kcal/mol, barrier 58.0 ± 0.6 kcal/mol
- C=NOCC.NCO: ΔE 6.0 ± 0.6 kcal/mol, barrier 60.4 ± 0.6 kcal/mol
- CCO.N=COCN: ΔE -31.9 ± 0.6 kcal/mol, barrier 61.9 ± 0.6 kcal/mol

* * *

Reactions of C=C(N)PC=O.S=C1C=CC1
- N=C(CC1CC(=S)C1)PC=O: ΔE -28.4 ± 0.8 kcal/mol, barrier 13.6 ± 0.8 kcal/mol
- N/C(CC1CC(=S)C1)=P\C=O: ΔE -39.5 ± 0.8 kcal/mol, barrier 22.6 ± 0.8 kcal/mol
- C=C(N)P[C@H]1O[C@@H]2C=C(C2)S1: ΔE 25.5 ± 0.8 kcal/mol, barrier 33.4 ± 0.8 kcal/mol

* * *

Reactions of CC(C)(CF)C1=CC1
- CC#CC(C)(C)CF: ΔE -22.1 ± 0.6 kcal/mol, barrier 62.2 ± 0.6 kcal/mol
- CC(C)=C1C=C1.CF: ΔE 32.3 ± 0.6 kcal/mol, barrier 80.3 ± 2.1 kcal/mol
- CC1(CF)CC12CC2: ΔE -11.2 ± 0.6 kcal/mol, barrier 80.9 ± 2.1 kcal/mol
- C.CC(CF)=C1C=C1: ΔE 25.7 ± 0.6 kcal/mol, barrier 81.7 ± 2.1 kcal/mol

* * *

Reactions of C#C/C=C1/NOCC(=O)C1=O
- O=C1CONC2=C1OC=C=C2: ΔE 12.4 ± 0.8 kcal/mol, barrier 29.0 ± 0.8 kcal/mol
- O=C1[C@]23C=C=CO[C@]12CON3: ΔE 53.7 ± 0.8 kcal/mol, barrier 55.6 ± 0.8 kcal/mol

* * *

Reactions of CC1(C=S)N=CCN1
- C#N.C=[NH+]/C(C)=C\[S-]: ΔE 26.0 ± 0.6 kcal/mol, barrier 41.7 ± 0.6 kcal/mol
- CC1([C-]=S)N=CC[NH2+]1: ΔE 60.0 ± 0.6 kcal/mol, barrier 61.3 ± 0.6 kcal/mol
- C/C(C=S)=N/CC=N: ΔE 14.4 ± 0.6 kcal/mol, barrier 63.4 ± 0.6 kcal/mol
- S[C@H]1C[C@]12N=CCN2: ΔE 10.8 ± 0.6 kcal/mol, barrier 64.8 ± 0.6 kcal/mol

* * *

Reactions of CCC(C)(C)OC(C)C
- C=C(C)CC.CC(C)O: ΔE 16.1 ± 0.4 kcal/mol, barrier 64.3 ± 0.4 kcal/mol
- C=CC.CCC(C)(C)O: ΔE 16.1 ± 0.4 kcal/mol, barrier 67.8 ± 0.4 kcal/mol
- CC(C)=O.CCC(C)C: ΔE 1.9 ± 0.4 kcal/mol, barrier 87.4 ± 2.0 kcal/mol
- C.C=C(CC)OC(C)C: ΔE 16.3 ± 0.4 kcal/mol, barrier 109.2 ± 0.4 kcal/mol
- C=C(C)OC(C)C.CC: ΔE 21.4 ± 0.4 kcal/mol, barrier 110.3 ± 0.4 kcal/mol